Computed reactions and their energies (electronic energies, gas phase; products apart; closed-shell steps only; ±0.6 kcal/mol)

# N=C(N)Cc1ccc(C(F)(F)F)cc1
* N.N#CCc1ccc(C(F)(F)F)cc1, ΔE = 11 kcal/mol  (loss of ammonia)
* Cc1ccc(C(F)(F)F)cc1.N=C=N, ΔE = 22 kcal/mol
* N=C1CC2=CC=C(C(F)(F)F)CC2N1, ΔE = 20 kcal/mol

* * *

# N=C(N)Cc1ccco1
* C=C1CC=CO1.N=C=N, ΔE = 40 kcal/mol
* N=C1CC2(CC=CO2)N1, ΔE = 22 kcal/mol
* NC1=NC2(C=CCO2)C1, ΔE = 25 kcal/mol
* N=C(N)CC=C=CC=O, ΔE = 30 kcal/mol
* Cc1ccco1.N=C=N, ΔE = 22 kcal/mol
* Cc1ccco1.N#CN, ΔE = 18 kcal/mol

* * *

# N=C(N)COC(F)(F)F
* NC(N)=COC(F)(F)F, ΔE = 8 kcal/mol  ([1,3] hydrogen shift)
* N.N#CCOC(F)(F)F, ΔE = 16 kcal/mol  (loss of ammonia)
* NC1(F)COC(F)(F)N1, ΔE = -4 kcal/mol

* * *

# C=C(C)CC(=N)N
* C=C(C)C.N#CN, ΔE = 19 kcal/mol
* C=C(C)C.N=C=N, ΔE = 22 kcal/mol
* CC1(C)CC(N)=N1, ΔE = 6 kcal/mol
* CC1CN=C(N)C1, ΔE = -12 kcal/mol

* * *

# N=C(N)CCc1ccccc1
* N.N#CCCc1ccccc1, ΔE = 9 kcal/mol  (loss of ammonia)
* N[C@@]12CCC3=C[C@@H](C=C[C@@H]31)N2, ΔE = 54 kcal/mol
* N=C1CCC2(C=CC=CC2)N1, ΔE = 21 kcal/mol
* CCc1ccccc1.N=C=N, ΔE = 23 kcal/mol

* * *

# CP(C)CC(=N)N
* C=C(N)N.C=PC, ΔE = 40 kcal/mol
* CP(C)C=C(N)N, ΔE = 5 kcal/mol  ([1,3] hydrogen shift)
* CP(C)CC#N.N, ΔE = 8 kcal/mol  (loss of ammonia)
* CP(C)C.N=C=N, ΔE = 23 kcal/mol
* CP(C)C.N#CN, ΔE = 19 kcal/mol

* * *

# N=C(N)C[N+](=O)[O-]
* C=[N+]([O-])O.N#CN, ΔE = 32 kcal/mol
* C=[N+]([O-])O.N=C=N, ΔE = 35 kcal/mol
* N=C(N)/C=[N+](\[O-])O, ΔE = 8 kcal/mol  ([1,3] hydrogen shift)
* N=C1CN1.O=NO, ΔE = 48 kcal/mol
* N=C(N)CON=O, ΔE = 2 kcal/mol  ([1,2] shift of a group)
* C=[N+]([O-])OC(=N)N, ΔE = 18 kcal/mol  ([1,3] shift of a group)

* * *

# CC(=O)CCC(=N)N
* CC1(O)CCC(=N)N1, ΔE = -3 kcal/mol
* C=C(O)CCC(=N)N, ΔE = 9 kcal/mol  ([1,3] hydrogen shift)
* C.NC1=NC(=O)CC1, ΔE = -4 kcal/mol  (loss of methane)
* C.N=C1CCC(=O)N1, ΔE = -6 kcal/mol  (loss of methane)
* CC/C(N)=N\C(C)=O, ΔE = -4 kcal/mol
* CCC(C)=O.N=C=N, ΔE = 23 kcal/mol
* CCC(C)=O.N#CN, ΔE = 20 kcal/mol